Calculated reaction energies (gas phase, no zero-point energy; reactants and products apart; closed-shell steps only)

product, reaction energy (kcal/mol)

Start: COC(=O)[C@@H]1C[C@H]1C
C/C=C/CC(=O)OC	-2.9 ± 0.3
COC(=O)C=C(C)C	-7.2 ± 0.3
C/C=C/C=C(\O)OC	17.5 ± 0.3
C=C(C)/C=C(\O)OC	18.5 ± 0.3
C=CC/C=C(/O)OC	27.3 ± 0.3
CO/C(O)=C1\CC1C	40.0 ± 0.3
C=O.C[C@@H]1C[C@H]1[C]O	83.7 ± 0.3


Start: CP(C)/C=C/O.c1ccncc1
CP(C)[C@@H]1[C@@H](O)[C@@H]2C=C[C@H]1N=C2	-0.5 ± 0.8
CP(C)/C=C/OC1C=CC=NC1	18.4 ± 0.8